Calculated reaction energies (electronic energies, gas phase; reactants and products apart; machine-learned potential, ±2 kJ/mol)

From C[C@H](N)[C@@](O)(S)C=O

| product | reaction energy (kJ/mol) |
|---|---|
| CC(N)C(=S)C=O.O | 58 |
| C[C@H](N)[C@@]1(O)S[C@@H]1O | 20 |
| C=CN.O/C=C(\O)S | 130 |
| C[C@@H]1N[C@@H](O)[C@]1(O)S | 51 |
| CC(N)C(=O)C=O.S | 66 |


From CCc1nc(=O)os1.SCC1SS1

| product | reaction energy (kJ/mol) |
|---|---|
| CCC1=NC(O)(SCC2SS2)OS1 | 19 |


From C=C(N)CC(O)=C=NC

| product | reaction energy (kJ/mol) |
|---|---|
| C/N=C1\C(=O)CC1(C)N | -79 |
| C/N=C\C1(O)CC(=N)C1 | -17 |
| CN=C=C(O)CC(C)=N | -22 |